Calculated barriers (electronic energies, gas phase; relative to separate molecules; closed-shell steps only; ±0.8 kcal/mol)

Reactions of C#COC(C)=O.C=C(C)P(C)Cl
- C=C(C/C=C/OC(C)=O)P(C)Cl: Ea = 31.4 kcal/mol  (addition)
- C=C(C)P(Cl)CC[C]OC(C)=O: Ea = 59.1 kcal/mol  (addition)

Reactions of OC1SC=C=C(F)N1S
- O=CN(S)C(F)=C=CS: Ea = 22.8 kcal/mol
- C#C/C(F)=N/S.OC=S: Ea = 25.6 kcal/mol  (retro-[4+2] cycloaddition)
- O=CN(S)/C(F)=C\C=S: Ea = 43.1 kcal/mol
- O=CSC=C=C(F)NS: Ea = 52.7 kcal/mol

Reactions of CC(C)=C(ON)C(C)S
- CC(C)[C@@]1([C@@H](C)S)NO1: Ea = 79.1 kcal/mol

Reactions of C=CP(C(=C=O)OC)C(C)C
- C/C=P/C(=C=O)OC.C=CC: Ea = 52.3 kcal/mol  (loss of propene)
- COC#COC/C=P/C(C)C: Ea = 53.1 kcal/mol  ([3,3] sigmatropic shift)
- C=C/P=C(/C=O)OC.C=CC: Ea = 56.0 kcal/mol  (loss of propene)
- C=CP(C#CO)C(C)C.C=O: Ea = 64.7 kcal/mol  (loss of formaldehyde)